Calculated reaction energies (electronic energies, gas phase; reactants and products apart; closed-shell steps only)

CO[CH2:1][N+:2](=O)[O-:3].[OH2:4] → CO[CH2:1][OH:4].O=[N:2][OH:3] (exchange): broken C1–N2, O4–H5; formed C1–O4, O3–H5; ΔE = +0.7 ± 0.5 kcal/mol

COC[N+:1](=O)[O-:2].[OH2:3] → COC[N+:1]([O-])([OH:2])[OH:3] (addition): broken O3–H4; formed N1–O3, O2–H4; ΔE = +34.8 ± 0.5 kcal/mol

C[O:1][CH3:2].[OH2:3] → C[OH:1].[CH3:2][OH:3] (exchange): broken O1–C2, O3–H4; formed O1–H4, C2–O3; ΔE = +5.0 ± 0.2 kcal/mol